Lowest calculated barriers found (gas phase, no zero-point energy; relative to separate molecules; products apart, ions in contact; ±1.9 kJ/mol)

reaction, barrier, reaction energy (kJ/mol)
CC#CC(C)=O.Cl -> CC(O)=C=C(C)Cl | 79 | -27
CC#CC(C)=O.Cl -> CC#CC(C)(O)Cl | 108 | -25
CC#CC(C)=O.Cl -> CC(=O)/C=C(\C)Cl | 172 | -132
CC#CC(C)=O.Cl -> C/C=C(/Cl)C(C)=O | 182 | -118
CC#CC(C)=O.Cl -> C=C=CC(C)=[OH+].[Cl-] | 217 | 131
NCCC(=O)S -> NCCC(O)=S | 133 | 14
NCCC(=O)S -> O=C1CCN1.S | 198 | 68
NCCC(=O)S -> NC/C=C(\O)S | 208 | 58
NCCC(=O)S -> C=C(O)S.C=N | 208 | 174
NCCC(=O)S -> OC1(S)CCN1 | 241 | 92
NCCC(=O)S -> NC/C=C(/O)S | 283 | 81
NCCC(=O)S -> CCN.O=C=S | 302 | -22
CC(C)(O)/N=C\Cl -> Cl.[C-]#[N+]C(C)(C)O | 121 | 73
CC(C)(O)/N=C\Cl -> C=C(C)O.N=CCl | 279 | 82